Computed reactions and their energies (electronic energies, gas phase; products apart; from a machine-learned potential, ±0.6 kcal/mol)

reactant: O=[C:1]([Br:2])[S:3]SCCCl
product: ClCCS[S:3][Br:2].[O+]#[C-:1]
bonds: broken C1–Br2, C1–S3; formed Br2–S3
reaction energy: 7.9 kcal/mol

reactant: ClC[CH2:4][S:3][S:2]C(Br)=[O:1]
product: BrC([OH:1])=[S:2].ClC[CH:4]=[S:3]
bonds: broken S2–S3, C4–H5; formed O1–H5
reaction energy: 39.2 kcal/mol

reactant: ClCC[S:3][S:2]C(Br)=[O:1]
product: ClCC[S:3][O:1]C(Br)=[S:2]
bonds: broken S2–S3; formed O1–S3
reaction energy: 36.0 kcal/mol

reactant: O=C(Br)SS[CH2:1][CH2:2][Cl:3]
product: O=C(Br)SS[CH:1]=[CH2:2].[ClH:3]
bonds: broken C1–H4, C2–Cl3; formed Cl3–H4
reaction energy: 19.2 kcal/mol

reactant: O=C(Br)S[S:1][CH2:2][CH2:3][Cl:4]
product: O=C(Br)S[S+:1]([CH-:2][CH3:3])[Cl:4]
bonds: broken C2–H5, C3–Cl4; formed S1–Cl4, C3–H5
reaction energy: 40.9 kcal/mol